Calculated relative energies of isomers, kcal/mol (gas phase, no zero-point energy; best shapes found; machine-learned potential, ±0.6 kcal/mol)

CONC(C)C=P < C=CC(P)NOC < CON1[C@@H](C)[C@H]1P
0.0, 3.5, 8.9

CC(C)/N=C1/COCN1 < C/N=C(/CO)N=C(C)C < C=N/C(CO)=N\C(C)C < C/N=C1\C(O)N1C(C)C
0.0, 1.5, 9.2, 31.4

CSCB(O)O < COB(O)CS < CSB(O)CO
0.0, 13.7, 27.8

Cc1ccc(CSC[SiH3])cc1 < CC1=C[C@H]2C(=CC1)CS[C@H]2[SiH3] < CC1=CCC2=CC1[SiH2]CSC2 < [SiH3]CSCC1=C[C@H]2C[C@H]2C=C1 < CC1=CCC(CSC[SiH3])=C=C1
0.0, 15.4, 21.4, 37.0, 75.0